[R]C1CN1 with phosphine: calculated barriers for 5 substituents R (gas phase, no zero-point energy; relative to separate molecules; closed-shell steps only; lowest routes found; machine-learned potential, ±0.018 eV)

R = ethyl: CCC1CN1.P → CCC1CN1P.[H][H]

barrier, eV
CCC1CN1.P → CCC1CN1P.[H][H]: 2.60
C1CN1.P → PN1CC1.[H][H]: 2.63
CN(C)C1CN1.P → CN(C)C1CN1P.[H][H]: 2.66
OCC1CN1.P → OCC1CN1P.[H][H]: 2.86
N#CC1CN1.P → N#CC1CN1P.[H][H]: 2.93